Computed barriers for different R in [R]CS(=O)(=O)Cl with vinyl alcohol (addition) (electronic energies, gas phase; relative to separate molecules; closed-shell steps only; lowest routes found; ±0.8 kcal/mol)

R = carboxymethyl: C=CO.O=C(O)CCS(=O)(=O)Cl → O=C(O)CC=S(=O)(Cl)OCCO

barrier, kcal/mol
C=CO.O=C(O)CCS(=O)(=O)Cl → O=C(O)CC=S(=O)(Cl)OCCO: 63.4
C=CO.NC(=O)CS(=O)(=O)Cl → NC(=O)C=S(=O)(Cl)OCCO: 63.5
C=CO.O=S(=O)(Cl)CCl → O=S(Cl)(=CCl)OCCO: 64.2
C=CO.O=C(O)CS(=O)(=O)Cl → O=C(O)C=S(=O)(Cl)OCCO: 59.5
C=CCS(=O)(=O)Cl.C=CO → C=CC=S(=O)(Cl)OCCO: 62.6
C=CO.CS(=O)(=O)Cl → C=S(=O)(Cl)OCCO: 70.2
C=CO.O=S(=O)(Cl)CO → O=S(Cl)(=CO)OCCO: 64.8
C=CO.O=S(=O)(Cl)CC1CO1 → O=S(Cl)(=CC1CO1)OCCO: 59.8